Computed reactant, transition state and product (gas phase, no zero-point energy; from a machine-learned potential, ±0.6 kcal/mol)

CC(C)(Cl)C1=CC1=N → CC(C)=C=CC#N.Cl (loss of hydrogen chloride)

Reactant (Å):
C 0.772 0.154 1.685
C 0.037 0.553 0.412
C 0.846 1.538 -0.420
Cl -1.514 1.347 0.881
C -0.294 -0.651 -0.389
C 0.190 -1.683 -1.086
C -1.229 -1.567 -0.985
N -2.375 -2.022 -1.274
H 0.173 -0.534 2.276
H 1.712 -0.330 1.419
H 0.984 1.042 2.277
H 0.296 1.832 -1.310
H 1.783 1.069 -0.720
H 1.063 2.425 0.173
H 1.066 -2.197 -1.444
H -3.093 -1.428 -0.867

Transition state (Å), 32.7 kcal/mol above it:
C 0.743 0.124 1.690
C 0.284 0.305 0.261
C 0.786 1.549 -0.436
Cl -1.755 1.024 0.701
C 0.287 -0.841 -0.506
C 0.152 -1.936 -1.235
C -1.189 -1.674 -1.074
N -2.383 -1.483 -0.958
H 0.248 -0.723 2.157
H 1.821 -0.050 1.687
H 0.518 1.021 2.258
H 0.321 1.668 -1.410
H 1.866 1.460 -0.564
H 0.559 2.419 0.173
H 0.790 -2.665 -1.712
H -2.629 -0.647 -0.402

Product (Å), at -24.6 kcal/mol:
C 1.221 -0.000 1.627
C 0.901 0.132 0.164
C 1.253 1.432 -0.504
Cl -3.031 1.170 0.776
C 0.320 -0.833 -0.494
C -0.351 -1.767 -1.133
C -1.782 -1.723 -1.127
N -2.938 -1.649 -1.097
H 0.941 -0.976 2.014
H 2.288 0.154 1.790
H 0.684 0.766 2.185
H 0.995 1.426 -1.558
H 2.320 1.627 -0.399
H 0.717 2.245 -0.015
H 0.129 -2.573 -1.669
H -3.250 0.118 0.072

Bond lengths, start to saddle to product (Å; atoms in order): C2–Cl4 1.81, 2.21, 4.11; C5–C7 1.44, 1.79, 2.37; N8–H16 1.02, 1.03, 2.14; Cl4–H16 3.64, 2.19, 1.28